Loss of acetylene, calculated (gas phase, electronic energies; products apart, ions in contact; closed-shell steps only)

(barrier, reaction energy; kJ/mol)
C=CO/C(F)=C\OC>>C#C.COCC(=O)F  213 ± 2  16 ± 2
C#CC(O)(NC)C(O)=S>>C#C.CNC(=O)C(O)=S  215 ± 3  -32 ± 3
C=CN=C=C(CC)SC>>C#C.CCC(C#N)SC  230 ± 3  48 ± 3
C#CC(C)(C)N(C)C(C)C>>C#C.C=C(C)N(C)C(C)C  241 ± 3  79 ± 3
C=CC/C=[NH+]/COC>>C#C.C=C[NH2+]COC  303 ± 2  196 ± 2
C=CC(O)C(=O)CO>>C#C.O/C=C(/O)CO  315 ± 1  222 ± 1